Addition: 10 computed examples (gas phase, electronic energies; relative to separate molecules; closed-shell steps only)

(barrier; kJ/mol)
C=CC(N)(N)N.ClN1CC=CO1 | NC(N)(N)CCC1C=CN(Cl)O1 | 147 ± 4
C/N=C1/C=CO1.NSN=S | C=NC1(SNSN)C=CO1 | 107 ± 3
O=C=C=NO.O=c1son(Cl)c1=S | O=C=C=NOC1(S)C(=O)SON1Cl | 136 ± 4
CN(S)OC=S.CSC(C)N | CSC(C)NSCON(C)S | 252 ± 3
C=CCPC=C.N=C1CNSC1 | C=CCPCCN1CC(=N)CS1 | 291 ± 4
C=N/N=C(\C)S.S=C1OC=C1Cl | CC(=[SH+])/N=N/CC1([S-])OC=C1Cl | 104 ± 9
C=CCC(=S)S.CC(N)C=S | C=CCC(=S)S[C@H](S)[C@H](C)N | 127 ± 3
CNC(=O)CF.CNC(=O)F | CNC(O)(CF)CNC(=O)F | 292 ± 3
BrCC1=CC1.OC#CNO | OC#CN(O)C1(CBr)CC1 | 167 ± 3
CN(S)C=O.O=C(O)CCO | CN(S)C(O)OCCC(=O)O | 174 ± 3